Calculated reaction energies (electronic energies, gas phase; reactants and products apart; closed-shell steps only; machine-learned potential, ±0.6 kcal/mol)

C#C[C@]1(F)[C@H]2C(=O)[C@@]21C
  C#C/C(F)=C(/C)C=C=O   ΔE -28.6 kcal/mol
  C#C/C(F)=C\C(C)=C=O   ΔE -24.0 kcal/mol
O=C(O)C[C@H]1N[C@H]1O
  OC1(O)C[C@H]2N[C@H]2O1   ΔE 7.7 kcal/mol
  O.O=C1C[C@H]2N[C@H]2O1   ΔE 8.2 kcal/mol  (loss of water)
  N=C(CO)CC(=O)O   ΔE -14.8 kcal/mol
  O.O=C(O)CC1C=N1   ΔE 23.1 kcal/mol  (loss of water)
  OC(O)=C[C@H]1N[C@H]1O   ΔE 23.5 kcal/mol  ([1,3] hydrogen shift)
  NC(O)/C=C/C(=O)O   ΔE -13.2 kcal/mol
C#COC.Clc1ccco1
  COC1=C[C@]2(Cl)C=C[C@H]1O2   ΔE -27.1 kcal/mol  ([4+2] cycloaddition)
  COC1=C[C@H]2C=C[C@]1(Cl)O2   ΔE -25.8 kcal/mol  ([4+2] cycloaddition)
  COC#C[C@H]1C=C[C@H](Cl)O1   ΔE -10.7 kcal/mol  (addition)
  COC#CC1(Cl)C=CCO1   ΔE -9.0 kcal/mol  (addition)
C=C=C1CC(Cl)CN1C
  C=C=C1C=CCN1C.Cl   ΔE 15.9 kcal/mol  (loss of hydrogen chloride)
  C=C[C-]1CC(Cl)C=[N+]1C   ΔE 4.1 kcal/mol  ([1,4] hydrogen shift)
  C=C/C(CC(=C)Cl)=N\C   ΔE -2.8 kcal/mol